Calculated reaction energies (electronic energies, gas phase; products apart; closed-shell steps only; ±0.5 kcal/mol)

reaction, reaction energy (kcal/mol)
CNOC(=S)C(C)=C(C)C -> C=N.CC(C)=C(C)C(=O)S | -20
CNOC(=S)C(C)=C(C)C -> C=C(C)/C(C)=C(\S)ONC | +16
CNOC(=S)C(C)=C(C)C -> C=N.CC(C)=C(C)C(O)=S | -18
CNOC(=S)C(C)=C(C)C -> CC(=C=S)C(C)C.CN=O | +35
CC(=O)C(O)P -> CC(=O)C=P.O | +12
CC(=O)C(O)P -> C[C@@]1(O)O[C@@H]1P | +19
CC(=O)C(O)P -> C/C(=C\O)OP | +10
CC(=O)C(O)P -> C/C(O)=C(\O)P | +9
CC(=O)C(O)P -> C=C(O)C(O)P | +14
CC(=O)C(O)P -> C.O=CP.[C-]#[O+] | +21
CC(=O)C(O)P -> C[C@@H]1OP[C@@H]1O | +5
C[C@@H]1C[C@](C)(N)C[C@@H]1C -> C=C1C[C@@H](C)[C@@H](C)C1.N | +15
C[C@@H]1C[C@](C)(N)C[C@@H]1C -> CC(=N)CC(C)C(C)C | +8
CCC(C)(Br)OC -> Br.C/C=C(\C)OC | +22
CCC(C)(Br)OC -> Br.C=C(CC)OC | +21
CCC(C)(Br)OC -> COC(C)(C)CBr | +5
CCC(C)(Br)OC -> CCC(CBr)OC | +7
CCC(C)(Br)OC -> CBr.CCC(C)=O | +3
CCC(C)(Br)OC -> C=C(Br)CC.CO | +23
CN1CONC(=S)N=C1N -> CN1CONC(=S)NC1=N | -2
CN1CONC(=S)N=C1N -> CN(C=O)/C(N)=N\C(=N)S | -43
CN1CONC(=S)N=C1N -> CN1CON=C([S-])NC1=[NH2+] | +12
CNOC1SN1[SiH3] -> CNO/C=[N+](\[SiH3])[S-] | -2
CNOC1SN1[SiH3] -> CNO/C=[N+](/[SiH3])[S-] | -6
CNOC1SN1[SiH3] -> CNO/C(S)=N/[SiH3] | -29
CNOC1SN1[SiH3] -> C=N.OC1SN1[SiH3] | -20